Easiest reactions found, calculated (gas phase, no zero-point energy; relative to separate molecules; products apart, ions in contact; closed-shell steps only; from a machine-learned potential)

reaction, barrier, reaction energy (kcal/mol)
C[C@H]1C[C@H]2CC2=NC1=N -> [C-]#[N+]C(=N)C(C)CC=C | 46.1 ± 2.1 | -5.4 ± 0.6
C[C@H]1C[C@H]2CC2=NC1=N -> C[C@H](C#N)C[C@H]1CC1=N | 58.0 ± 0.6 | -6.7 ± 0.6
C[C@H]1C[C@H]2CC2=NC1=N -> C=C1C=NC(=N)C(C)C1 | 73.5 ± 2.1 | -33.5 ± 0.6
CC1CC=C(F)C1=S -> CC1=C(S)C(F)=CC1 | 55.9 ± 0.6 | 2.7 ± 0.6
CC1CC=C(F)C1=S -> C=C/C(F)=C1/SC1C | 58.5 ± 0.6 | 27.2 ± 0.6
CC1CC=C(F)C1=S -> CC1C=CC(F)=C1S | 73.5 ± 0.6 | 5.5 ± 0.6
CC1CC=C(F)C1=S -> CC/C=C\C(F)=C=S | 99.5 ± 0.6 | 34.6 ± 0.6
C[C@H]1CC2=C[C@H]1NO2 -> C[C@H]1CC(=O)[C@H]2N[C@@H]12 | 6.2 ± 2.1 | -104.3 ± 0.6
FC(F)(F)OC1C[CH+]CC1 -> C1=CCC[CH+]1.F.O=C(F)F | 41.2 ± 0.7 | -17.0 ± 0.7
CC(C=O)C([SiH3])=C=N -> C[C@H]1[C@@H](O)[C@@]1([SiH3])C#N | 26.0 ± 0.6 | -5.8 ± 0.6
CC(C=O)C([SiH3])=C=N -> CC1=C([SiH3])C(=N)OC1 | 37.2 ± 0.6 | -24.2 ± 0.6
CC(C=O)C([SiH3])=C=N -> CC1CO[SiH2]C1=C=N | 49.2 ± 0.6 | -35.1 ± 0.6
CC(C=O)C([SiH3])=C=N -> CC1COC(=N)C1=[SiH2] | 61.1 ± 0.6 | 1.1 ± 0.6
CC(C=O)C([SiH3])=C=N -> C[C@H](C=O)[C@H]([SiH3])C#N | 65.7 ± 0.6 | -19.9 ± 0.6
CC(C=O)C([SiH3])=C=N -> C[C@H](C=O)[C@@H]([SiH3])C#N | 66.1 ± 0.6 | -19.1 ± 0.6
C[C@H]1[C@@H](C#N)[C@@H]2O[C@H]12 -> C[C@@H]1[CH-][O+]=C[C@@H]1C#N | 48.8 ± 2.1 | 20.6 ± 0.6
C[C@H]1[C@@H](C#N)[C@@H]2O[C@H]12 -> C=C[C@H]1O[C@H]1C=C=N | 53.9 ± 0.6 | 18.7 ± 0.6
C[C@H]1[C@@H](C#N)[C@@H]2O[C@H]12 -> C[C@H]1C(C#N)=C[C@@H]1O | 63.8 ± 0.6 | -12.9 ± 0.6
C[C@H]1[C@@H](C#N)[C@@H]2O[C@H]12 -> CC1=C[C@@H](O)[C@@H]1C#N | 65.2 ± 0.6 | -14.6 ± 0.6
CC1=C(/N=C(\C)N)CS1 -> C=C(/N=C(\C)N)C(C)=S | 30.4 ± 0.6 | -1.1 ± 0.6
CC1=C(/N=C(\C)N)CS1 -> C=C(N)/N=C1/CSC1C | 44.1 ± 0.6 | 9.2 ± 0.6
CC1=C(/N=C(\C)N)CS1 -> CC(=N)NC1=C(C)SC1 | 44.5 ± 0.6 | 3.2 ± 0.6
CC1=C(/N=C(\C)N)CS1 -> C=C1SC/C1=N/C(C)N | 46.7 ± 0.6 | 12.1 ± 0.6
CC1=C(/N=C(\C)N)CS1 -> C=C(N)N=C=C(C)SC | 74.0 ± 0.7 | 22.1 ± 0.6
C=CO/C(CC)=N\C -> C=C.C=NC(=O)CC | 65.8 ± 0.6 | 6.9 ± 0.6
C=CO/C(CC)=N\C -> CCC#N.CCC=O | 83.0 ± 0.6 | -13.5 ± 0.6
CC1=CC(CO)O1 -> CC(=O)/C=C/CO | 26.6 ± 0.3 | -22.8 ± 0.3
CC1=CC(CO)O1 -> CC(=O)/C=C\CO | 28.7 ± 0.3 | -22.9 ± 0.3
CC1=CC(CO)O1 -> C[C@]12C[C@H](CO1)O2 | 52.5 ± 0.3 | -6.0 ± 0.3
CC1=CC(CO)O1 -> C=O.CC1C=CO1 | 58.8 ± 0.3 | 26.1 ± 0.3
CC1=CC(CO)O1 -> C#CC.O=CCO | 71.1 ± 0.3 | 18.4 ± 0.3
C/C=C(\C)[C@H]1SC[C@]1(O)SC -> CC/C(C)=C\SCC(=O)SC | 33.8 ± 0.8 | -15.1 ± 0.8
C/C=C(\C)[C@H]1SC[C@]1(O)SC -> C/C=C(\C)C(SC)C(=O)SC | 73.5 ± 0.8 | -14.0 ± 0.8
NBC1=NCC[SiH2]1 -> NBN1[C][SiH2]CC1 | 28.4 ± 0.5 | 21.8 ± 0.5
NBC1=NCC[SiH2]1 -> [C-]#[N+]CC[SiH2]BN | 37.0 ± 0.5 | 24.6 ± 0.5
NBC1=NCC[SiH2]1 -> N/[BH-]=C1\[NH+]=CC[SiH2]1 | 61.8 ± 0.5 | 16.7 ± 0.5
NBC1=NCC[SiH2]1 -> N=[BH-]C#[N+]CC[SiH3] | 69.5 ± 0.5 | 51.8 ± 0.5
C/N=C1/CC1Br.CCCC#CBr -> CCC=C=C(Br)[C@]1(NC)C[C@H]1Br | 26.1 ± 0.8 | -40.4 ± 0.8